[1,3] hydrogen shift: 7 computed examples (electronic energies, gas phase; closed-shell steps only; machine-learned potential, ±0.6 kcal/mol)

(barrier, reaction energy; kcal/mol)
CCCCC#COC(O)=S | CCCCC#COC(=O)S | 30 | -6
C=CC(C)N(C)CCC | C=[C-]C(C)[NH+](C)CCC | 66 | +63
CCCSC(=O)/C=N/C[SiH2]O | CCCSC(O)=C=NC[SiH2]O | 73 | +33
NCC1=CCCC(=O)S1 | NCC1=CCC=C(O)S1 | 70 | +17
O=C1CCC(=[OH+])O1 | OC1=CCC(=[OH+])O1 | 89 | +18
CSC(C)(C)C(N)=S | CSC(C)(C)C(=N)S | 41 | +11
CC(=S)C1BNC1 | C=C(S)C1BNC1 | 61 | +7